Lowest calculated barriers found (electronic energies, gas phase; ±3 kJ/mol)

CC/C=C(\C)P(C)OC1=CS1
  CC/C=C(\C)P(C)OC=C=S   activation energy 104 kJ/mol, energy change -96 kJ/mol
  CC/C=C(\C)P(C)OC#CS   activation energy 147 kJ/mol, energy change -35 kJ/mol